Calculated relative energies of isomers, kcal/mol (electronic energies, gas phase; best shapes found; machine-learned potential, ±0.5 kcal/mol)

isomer,energy
C[C@@H]1CCC[C@H]1Cl,0.0
C=C(Cl)C(C)CC,15.1
CCC(C)/C=C\Cl,17.2
C[C@@H]1[C@@H](C)C1(C)Cl,21.4

isomer,energy
CC1=C(Br)C(=N)C1,0.0
C=C(C)C(Br)=C=N,6.7
C=C(C)C1(Br)C=N1,22.5